Calculated reactions, lowest barriers found (gas phase, electronic energies; ±1.5 kJ/mol)

reactant: O=C1SC1Br
product: O=C(Br)C=S
reaction energy: -26 kJ/mol
barrier: 80 kJ/mol

reactant: O=C1SC1Br
product: O=CC(=S)Br
reaction energy: -8 kJ/mol
barrier: 220 kJ/mol